Calculated reaction energies (gas phase, no zero-point energy; relative to separate molecules; products apart, ions in contact; closed-shell steps only)

From CC[C@@]1(OC)[C@@H](C)[C@@H]1F
1. C=CC(CC)(CF)OC; ΔE = -6.5 ± 0.6 kcal/mol
2. CCC1=C(C)C1F.CO; ΔE = 25.6 ± 0.6 kcal/mol  (loss of methanol)
3. CCC1(OC)C=C1C.F; ΔE = 26.9 ± 0.6 kcal/mol  (loss of hydrogen fluoride)
From C[C@@](N)(Cl)[C@H](N)NSN
1. CC(=N)C(N)NS[NH3+].[Cl-]; ΔE = 14.1 ± 0.6 kcal/mol  (loss of chloride)
2. CC(=N)C(N)NSN.Cl; ΔE = 21.3 ± 0.6 kcal/mol  (loss of hydrogen chloride)
3. C[C@@](N)(Cl)[C@H](N)N=S.N; ΔE = 35.0 ± 2.1 kcal/mol  (loss of ammonia)
4. CC([NH3+])(Cl)[C-](N)NSN; ΔE = 74.3 ± 0.6 kcal/mol  ([1,3] hydrogen shift)
From N/N=C\[C@@H](Cl)N(O)[C@H](F)S
1. Cl.N=N/C=C/N(O)C(F)S; ΔE = 19.4 ± 0.7 kcal/mol  (loss of hydrogen chloride)
2. F.N/N=C\C(Cl)N(O)C=S; ΔE = -2.3 ± 0.7 kcal/mol  (loss of hydrogen fluoride)
3. N/N=C\C(Cl)[NH+](O)C(F)[S-]; ΔE = 14.1 ± 0.7 kcal/mol  ([1,3] hydrogen shift)
4. N/N=C\[C@@H](Cl)N(S)[C@H](O)F; ΔE = -34.8 ± 0.7 kcal/mol
From N#CC(=S)C1=C2[C@@H]1[C@@H]2F
1. N#CC(=S)C1=CC(F)=C1; ΔE = -22.9 ± 2.1 kcal/mol
From C=C(SC(C)=S)C(C)C
1. CC(=S)CC(=S)C(C)C; ΔE = 1.6 ± 0.6 kcal/mol  ([1,3] shift of a group)
2. C=C([S-])/[S+]=C(\C)C(C)C; ΔE = 30.6 ± 0.7 kcal/mol  ([1,5] hydrogen shift)
3. C=C=C(C)C.CC(=S)S; ΔE = 34.9 ± 0.6 kcal/mol
4. C#CC(C)C.CC(=S)S; ΔE = 37.2 ± 0.6 kcal/mol
5. CC(C)=C1CSC(C)S1; ΔE = -11.3 ± 0.6 kcal/mol
6. C=C(S)SC(=C)C(C)C; ΔE = 10.8 ± 0.6 kcal/mol  ([1,3] hydrogen shift)
7. C=C=S.CC(=S)C(C)C; ΔE = 29.6 ± 0.6 kcal/mol
From O=C1COC(CBr)C1=O
1. Br.C=C1OCC(=O)C1=O; ΔE = 14.1 ± 0.6 kcal/mol  (loss of hydrogen bromide)
2. O=C1COC(CBr)=C1O; ΔE = -10.0 ± 0.6 kcal/mol
3. O=C(/C=C/Br)C(=O)CO; ΔE = 1.0 ± 0.6 kcal/mol
4. O=C1C(O)=COC1CBr; ΔE = -8.1 ± 0.6 kcal/mol  ([1,3] hydrogen shift)
5. O=C1[C@@H]2OC[C@@]1(O)[C@H]2Br; ΔE = 20.9 ± 0.7 kcal/mol
From BC(F)C(=C)F
1. BC/C(F)=C\F; ΔE = -0.2 ± 0.4 kcal/mol  ([1,3] shift of a group)
2. BF.C=C=CF; ΔE = -5.5 ± 0.4 kcal/mol
3. F[C@@H]1BC[C@@H]1F; ΔE = -1.9 ± 0.4 kcal/mol
4. BC(F)=C=C.F; ΔE = 18.5 ± 0.4 kcal/mol  (loss of hydrogen fluoride)
From CCC(C)(C)SC(=O)C(C)=S
1. C=C(C)CC.CC(=S)C(O)=S; ΔE = 25.1 ± 0.8 kcal/mol
2. CC(=S)C(O)=S.CC=C(C)C; ΔE = 24.1 ± 0.8 kcal/mol
3. CCC(C)(C)OC(=S)C(C)=S; ΔE = 11.4 ± 0.8 kcal/mol  ([1,3] shift of a group)
4. C=C(S)C(=O)SC(C)(C)CC; ΔE = 1.6 ± 0.8 kcal/mol  ([1,3] hydrogen shift)
5. CC1=C(O)SC(C)(C)CCS1; ΔE = 0.2 ± 0.8 kcal/mol
From C=C1C(=N)CCSN1O
1. C=C1N=S=CCC1=N.O; ΔE = -10.2 ± 0.7 kcal/mol  (loss of water)
2. C/C(=N\O)C(=N)CC=S; ΔE = -1.9 ± 0.6 kcal/mol
3. C/C(=N/O)C(=N)CC=S; ΔE = -6.3 ± 0.7 kcal/mol
4. C=C1C(=N)CC[SH+]N1[O-]; ΔE = 52.5 ± 0.6 kcal/mol  ([1,3] hydrogen shift)
From CC1=C=C(Br)OCO1
1. C=O.CC#CC(=O)Br; ΔE = -13.2 ± 0.6 kcal/mol  (retro-[4+2] cycloaddition)
2. C=O.CC(=O)C#CBr; ΔE = -0.4 ± 0.6 kcal/mol  (retro-[4+2] cycloaddition)
From C=C(OCPCC)OONC
1. CCPCOC(=O)C[NH+](C)[O-]; ΔE = -68.6 ± 0.8 kcal/mol  ([2,3] sigmatropic shift)
2. C=C(OO)OCPCC.C=N; ΔE = -11.4 ± 0.8 kcal/mol
From CC(C)C(=N)Cl.CC(Cl)=C=S
1. C=C(Cl)C(=S)C(N)(Cl)C(C)C; ΔE = -17.0 ± 0.8 kcal/mol  (addition)